Computed reactions, easiest found (gas phase, no zero-point energy; relative to separate molecules; from a machine-learned potential, ±0.5 kcal/mol)

# C=N.c1c[nH]cn1

| product | barrier (kcal/mol) | reaction energy (kcal/mol) |
|---|---|---|
| C1=N[C@H]2NC[C@@H]1N2 | 25.5 | 1.8 |
| C=NC1CN=CN1 | 57.2 | -1.6 |
| C=NC1CNC=N1 | 63.1 | -1.5 |